Calculated start, saddle point and product (gas phase, no zero-point energy; ±2 kJ/mol)

C=C1C(C)=C[O+]1[B-]1(C#N)CO1 → C=C=C(C)/C=[O+]/[B-]1(C#N)CO1 (ring opening)

Reactant (Å):
N -1.953 2.044 0.761
C -1.485 1.546 -0.175
B -0.814 0.843 -1.401
C -0.422 1.309 -2.797
O -1.495 0.338 -2.507
H 0.414 0.866 -3.326
H -0.793 2.234 -3.219
C 1.771 0.830 0.662
C 0.875 -0.112 0.456
O 0.154 -0.310 -0.803
C -0.520 -1.379 -0.096
C 0.147 -1.230 1.054
C 0.179 -1.871 2.386
H 2.249 0.907 1.626
H 2.016 1.536 -0.118
H -1.288 -1.943 -0.593
H 1.186 -2.205 2.630
H -0.137 -1.163 3.150
H -0.488 -2.729 2.413

Transition state (Å), 91 kJ/mol above it:
N -1.918 2.366 0.470
C -1.494 1.740 -0.409
B -0.858 0.832 -1.525
C -0.602 1.102 -3.003
O -1.619 0.161 -2.503
H 0.204 0.609 -3.535
H -1.033 1.954 -3.517
C 1.759 1.069 1.155
C 1.060 -0.005 0.949
O 0.137 -0.138 -0.804
C -0.443 -1.076 -0.047
C 0.270 -1.152 1.110
C 0.338 -2.159 2.209
H 1.827 1.465 2.160
H 2.244 1.583 0.338
H -1.331 -1.580 -0.406
H 1.331 -2.601 2.268
H 0.105 -1.708 3.170
H -0.380 -2.953 2.020

Product (Å), at -67 kJ/mol:
N -2.590 3.505 0.021
C -2.185 2.523 -0.441
B -1.635 1.204 -1.067
C -1.602 0.720 -2.518
O -2.438 0.118 -1.466
H -0.817 0.058 -2.873
H -2.179 1.195 -3.302
C 2.708 0.725 1.564
C 1.779 -0.119 1.229
O -0.411 0.763 -0.177
C -0.290 -0.441 0.099
C 0.823 -0.959 0.868
C 0.826 -2.429 1.195
H 2.650 1.266 2.499
H 3.549 0.908 0.910
H -1.063 -1.120 -0.270
H 1.740 -2.700 1.715
H -0.021 -2.683 1.831
H 0.753 -3.024 0.285

Changing bonds at start, saddle and product (Å; atoms numbered as listed): C9–O10 1.46, 1.99, 2.75


C=C1CNCOC1=N → C=NCC(=C)C(=N)O

Reactant (Å):
C -0.617 2.056 0.592
C -0.190 0.820 0.331
C -0.759 -0.403 0.998
N -0.869 -1.522 0.069
C 0.399 -1.770 -0.523
O 0.974 -0.648 -1.234
C 0.873 0.598 -0.688
N 1.613 1.546 -1.088
H -0.179 2.906 0.091
H -1.404 2.224 1.316
H -1.731 -0.183 1.435
H -0.099 -0.727 1.807
H -1.558 -1.325 -0.645
H 0.333 -2.556 -1.267
H 1.100 -2.059 0.262
H 2.250 1.201 -1.804

Transition state (Å), 191 kJ/mol above it:
C -0.903 2.087 0.404
C -0.264 0.944 0.167
C -0.608 -0.295 0.960
N -0.636 -1.450 0.060
C 0.366 -2.212 -0.128
O 0.455 -0.156 -1.753
C 0.801 0.726 -0.885
N 1.896 1.401 -0.736
H -0.602 2.988 -0.111
H -1.713 2.151 1.120
H -1.576 -0.214 1.450
H 0.162 -0.503 1.703
H -1.332 -1.417 -0.677
H 0.356 -2.911 -0.949
H 1.216 -2.133 0.534
H 2.515 1.152 -1.509

Product (Å), at +22 kJ/mol:
C -0.755 1.752 0.646
C 0.042 0.821 0.123
C 0.338 -0.463 0.853
N -0.063 -1.610 0.043
C -0.832 -2.466 0.571
O 1.011 -0.055 -1.916
C 0.693 1.047 -1.201
N 0.935 2.224 -1.610
H -0.933 2.677 0.118
H -1.222 1.605 1.611
H -0.157 -0.458 1.828
H 1.416 -0.548 1.009
H 0.653 -0.848 -1.470
H -1.148 -3.323 -0.012
H -1.193 -2.375 1.596
H 1.351 2.179 -2.538

Bond lengths, start to saddle to product (Å; atoms in order): N4–H13 1.01, 1.01, 1.84; C5–O6 1.45, 2.62, 3.92; O6–H13 2.69, 2.44, 0.98


C=CC(C)(Cl)CO → C/C=C(\C)Cl.C=O (loss of formaldehyde)

Reactant (Å):
C 1.628 -0.001 -1.318
C 1.248 0.311 -0.080
C -0.169 0.505 0.368
C -1.177 0.640 -0.754
Cl -0.205 2.021 1.358
C -0.557 -0.617 1.338
O -0.616 -1.867 0.686
H 0.920 -0.100 -2.128
H 2.672 -0.150 -1.552
H 1.990 0.406 0.704
H -1.234 -0.296 -1.306
H -2.160 0.852 -0.339
H -0.898 1.445 -1.429
H 0.148 -0.627 2.173
H -1.552 -0.421 1.731
H 0.261 -2.066 0.349

Transition state (Å), 196 kJ/mol above it:
C 1.376 -0.603 -1.004
C 1.184 0.430 -0.063
C -0.104 0.822 0.297
C -1.235 0.868 -0.694
Cl -0.211 2.066 1.535
C -0.459 -0.833 1.259
O -0.268 -1.853 0.505
H 0.773 -0.582 -1.905
H 2.395 -0.929 -1.165
H 1.980 0.675 0.630
H -1.305 -0.084 -1.218
H -2.177 1.049 -0.181
H -1.075 1.666 -1.418
H 0.186 -0.682 2.132
H -1.490 -0.506 1.409
H 0.725 -1.469 -0.323

Product (Å), at +65 kJ/mol:
C 1.397 -0.731 -1.021
C 1.114 0.360 -0.039
C 0.034 1.140 -0.027
C -1.122 1.152 -0.968
Cl -0.119 2.322 1.254
C -0.754 -1.277 1.821
O -0.758 -2.286 1.161
H 0.720 -0.718 -1.870
H 2.416 -0.645 -1.395
H 1.847 0.512 0.743
H -0.991 0.423 -1.762
H -2.046 0.926 -0.437
H -1.235 2.142 -1.410
H 0.069 -1.034 2.509
H -1.578 -0.548 1.775
H 1.305 -1.704 -0.537

Bond lengths, start to saddle to product (Å; atoms in order): C3–C6 1.53, 1.95, 3.14; O7–H16 0.96, 1.35, 2.73; C1–H16 2.99, 1.28, 1.09